Computed reactions and their energies (electronic energies, gas phase; reactants and products apart; closed-shell steps only; machine-learned potential)

{
  "reactant": "CNC(=C=C=S)C(C)C",
  "reactions_kcal_mol": [
    {
      "product": "C/N=C(/C=C=S)C(C)C",
      "reaction_energy": 2.4,
      "error": 0.6,
      "type": "[1,3] hydrogen shift"
    },
    {
      "product": "CNC(C#CS)=C(C)C",
      "reaction_energy": 17.7,
      "error": 0.6,
      "type": "[1,5] hydrogen shift"
    },
    {
      "product": "C=CC.CNC#CC=S",
      "reaction_energy": 44.1,
      "error": 0.6,
      "type": "loss of propene"
    },
    {
      "product": "C/N=C(\\C#CS)C(C)C",
      "reaction_energy": 13.4,
      "error": 0.6,
      "type": "[1,5] hydrogen shift"
    },
    {
      "product": "CSC#CC(=N)C(C)C",
      "reaction_energy": 7.8,
      "error": 0.7,
      "type": "[1,5] shift of a group"
    },
    {
      "product": "CNC1=CC(=S)CC1C",
      "reaction_energy": -30.1,
      "error": 0.6
    }
  ]
}


{
  "reactant": "O=C1CC(F)C1.O=NSC1=NC1",
  "reactions_kcal_mol": [
    {
      "product": "O=NSC1=CN1[C@@]1(O)C[C@@H](F)C1",
      "reaction_energy": 20.0,
      "error": 0.8,
      "type": "addition"
    },
    {
      "product": "O=NS[C@]1(O[C@@H]2C[C@@H](F)C2)C=N1",
      "reaction_energy": -1.7,
      "error": 0.8,
      "type": "addition"
    },
    {
      "product": "O=NS[C@]1([C@@]2(O)C[C@@H](F)C2)C=N1",
      "reaction_energy": -13.3,
      "error": 0.8,
      "type": "addition"
    }
  ]
}


{
  "reactant": "NCN(S)N1CO1",
  "reactions_kcal_mol": [
    {
      "product": "NC/[N+]([S-])=N\\CO",
      "reaction_energy": -39.5,
      "error": 0.5
    },
    {
      "product": "C=O.NCN1NS1",
      "reaction_energy": -10.6,
      "error": 0.5,
      "type": "loss of formaldehyde"
    }
  ]
}


{
  "reactant": "C=C[C@H](SN(C)C)[C@@H](C)CC",
  "reactions_kcal_mol": [
    {
      "product": "C/C=C/C.C/C=C/SN(C)C",
      "reaction_energy": 20.0,
      "error": 0.8
    },
    {
      "product": "C[C@H]1[C@H](C)CC[C@@H]1SN(C)C",
      "reaction_energy": -19.7,
      "error": 0.8
    }
  ]
}


{
  "reactant": "C=C(CF)[Si@H](C(=O)O)[C@@H](C)F",
  "reactions_kcal_mol": [
    {
      "product": "C=C(CF)[Si@H](O)[C@@H](C)F.[C-]#[O+]",
      "reaction_energy": -16.9,
      "error": 0.8,
      "type": "loss of carbon monoxide"
    },
    {
      "product": "C=C(CF)[C@@H](C)[Si@@H](F)C(=O)O",
      "reaction_energy": -47.8,
      "error": 0.8
    },
    {
      "product": "C/C(CF)=[SiH]/C(C)F.O=C=O",
      "reaction_energy": 15.2,
      "error": 0.8,
      "type": "loss of carbon dioxide"
    },
    {
      "product": "C=C(CF)[Si](=C(O)O)C(C)F",
      "reaction_energy": 41.4,
      "error": 0.8,
      "type": "[1,3] hydrogen shift"
    }
  ]
}


{
  "reactant": "COC(O)OC#CC(O)=S",
  "reactions_kcal_mol": [
    {
      "product": "COC=O.O=C=CC(O)=S",
      "reaction_energy": -38.8,
      "error": 0.7
    },
    {
      "product": "CSC(O)=C=C=O.O=CO",
      "reaction_energy": -27.3,
      "error": 0.7,
      "type": "loss of formic acid"
    },
    {
      "product": "COC=O.OC#CC(O)=S",
      "reaction_energy": -1.3,
      "error": 0.7
    },
    {
      "product": "COC(O)OC#CC(=O)S",
      "reaction_energy": -1.5,
      "error": 0.7,
      "type": "[1,3] hydrogen shift"
    },
    {
      "product": "CO.O=COC#CC(O)=S",
      "reaction_energy": 10.7,
      "error": 0.7,
      "type": "loss of methanol"
    },
    {
      "product": "COC1(O)OC1=C=C(O)S",
      "reaction_energy": 21.5,
      "error": 0.7
    },
    {
      "product": "COC(O)O/C=C1\\SC1=O",
      "reaction_energy": -12.4,
      "error": 0.7
    }
  ]
}


{
  "reactant": "CO/C=C(/C)NCN",
  "reactions_kcal_mol": [
    {
      "product": "C=N/C(C)=C\\OC.N",
      "reaction_energy": 13.8,
      "error": 0.6,
      "type": "loss of ammonia"
    },
    {
      "product": "C=N.CO/C=C(/C)N",
      "reaction_energy": 17.0,
      "error": 0.6
    },
    {
      "product": "C/C(=N\\CN)C(C)O",
      "reaction_energy": -17.2,
      "error": 0.6
    }
  ]
}


{
  "reactant": "C=C(Cl)C(N)(O)CC",
  "reactions_kcal_mol": [
    {
      "product": "C=C(Cl)C(=O)CC.N",
      "reaction_energy": 7.8,
      "error": 0.6,
      "type": "loss of ammonia"
    },
    {
      "product": "C=C(Cl)C(=N)CC.O",
      "reaction_energy": 10.6,
      "error": 0.6,
      "type": "loss of water"
    },
    {
      "product": "C/C(Cl)=C(\\N)O.C=C",
      "reaction_energy": 22.6,
      "error": 0.6,
      "type": "loss of ethylene"
    },
    {
      "product": "CC/C(N)=C(/Cl)CO",
      "reaction_energy": 1.2,
      "error": 0.6,
      "type": "[1,3] shift of a group"
    },
    {
      "product": "C=CCl.CCC(N)=O",
      "reaction_energy": 0.5,
      "error": 0.6
    }
  ]
}


{
  "reactant": "CCCC[SiH2]O",
  "reactions_kcal_mol": [
    {
      "product": "CCCC.O=[SiH2]",
      "reaction_energy": 43.5,
      "error": 0.4
    },
    {
      "product": "CCCC=[SiH2].O",
      "reaction_energy": 72.2,
      "error": 0.4,
      "type": "loss of water"
    },
    {
      "product": "C[C@H]1CC[Si@H]1O.[H][H]",
      "reaction_energy": 29.2,
      "error": 0.4,
      "type": "loss of hydrogen"
    },
    {
      "product": "C=C.CC[SiH2]O",
      "reaction_energy": 25.6,
      "error": 0.4,
      "type": "loss of ethylene"
    },
    {
      "product": "CC[C@H]1C[Si@@H]1O.[H][H]",
      "reaction_energy": 46.8,
      "error": 0.4,
      "type": "loss of hydrogen"
    },
    {
      "product": "C/C=C\\C[SiH2]O.[H][H]",
      "reaction_energy": 33.1,
      "error": 0.4,
      "type": "loss of hydrogen"
    }
  ]
}


{
  "reactant": "CCc1no[nH]o[nH]1",
  "reactions_kcal_mol": [
    {
      "product": "CCC(=N)N=O.N=O",
      "reaction_energy": -6.6,
      "error": 0.6,
      "type": "retro-[4+2] cycloaddition"
    },
    {
      "product": "CCC(=N)NON=O",
      "reaction_energy": -41.5,
      "error": 0.6
    }
  ]
}


{
  "reactant": "C=C=C/C(=C/N)C(=S)Cl",
  "reactions_kcal_mol": [
    {
      "product": "C=C=C/C(C=N)=C(/S)Cl",
      "reaction_energy": 10.5,
      "error": 0.6,
      "type": "[1,5] hydrogen shift"
    }
  ]
}


{
  "reactant": "C[C@H]1O[C@@H]1O[C@@](C)(N)/C=C/O",
  "reactions_kcal_mol": [
    {
      "product": "C=C[C@H](O)O[C@@](C)(N)/C=C/O",
      "reaction_energy": -9.5,
      "error": 0.8
    },
    {
      "product": "C[C@H]1O[C@@H]1O[C@@](C)(N)CC=O",
      "reaction_energy": -9.0,
      "error": 0.8,
      "type": "[1,3] hydrogen shift"
    },
    {
      "product": "CCC(=O)OC(C)(N)/C=C/O",
      "reaction_energy": -39.5,
      "error": 0.8
    },
    {
      "product": "C=C(/C=C/O)O[C@H]1O[C@@H]1C.N",
      "reaction_energy": 15.8,
      "error": 0.8,
      "type": "loss of ammonia"
    },
    {
      "product": "C=CO.CC(=N)O[C@H]1O[C@@H]1C",
      "reaction_energy": 10.9,
      "error": 0.8
    }
  ]
}